Isomers, calculated energies in kJ/mol (gas phase, electronic energies; best shapes found; ±2 kJ/mol)

| isomer | energy |
|---|---|
| CN[SiH](C)NCC=O | 0 |
| CN1NCCO[SiH]1C | 46 |
| CN1NC[C@@H](O)[Si@H]1C | 179 |
| CNN/C=C\O[SiH2]C | 194 |
| C[SiH2]N(C)NCC=O | 220 |
| CNN(C)[SiH](C)C=O | 221 |